Calculated reaction energies (electronic energies, gas phase; products apart, ions in contact; closed-shell steps only; ±3 kJ/mol)

Start: COC(=O)c1ccc(CC#N)cc1
* COC(=O)C1=CC/C(=C/C#N)C=C1, reaction energy +111 kJ/mol

Start: CC(C)(C)[N+]#C/C=C/Br
* Br.C#CC#[N+]C(C)(C)C, reaction energy +144 kJ/mol
* CC(C)=[N+]=C(C)/C=C/Br, reaction energy -37 kJ/mol
* C[N+]1=C(/C=C/Br)C1(C)C, reaction energy +90 kJ/mol
* C.CC(C)=[N+]=C=C=CBr, reaction energy +187 kJ/mol

Start: C=C(C)[C@@]1(OC)O[C@@]1(C)Br
* C=C(C)C(Br)(OC)C(C)=O, reaction energy -70 kJ/mol
* CO/C(C(C)=O)=C(\C)CBr, reaction energy -72 kJ/mol
* COC1=C(C)CC(C)(Br)O1, reaction energy -98 kJ/mol
* C=O.CC(C)=C1OC1(C)Br, reaction energy +99 kJ/mol
* C=C(C)C(O)(OC)C(=C)Br, reaction energy -24 kJ/mol